Lowest calculated barriers found (gas phase, no zero-point energy; reactants and products apart; closed-shell steps only; machine-learned potential)

# C=NCO[C@H]1C[C@H]1C
→ C=NCCC(C)C=O: barrier 207 ± 2 kJ/mol; ΔE = -104 ± 2 kJ/mol
→ C=NCOCC(=C)C: barrier 290 ± 3 kJ/mol; ΔE = -31 ± 2 kJ/mol
→ C=NCO/C(C)=C\C: barrier 300 ± 3 kJ/mol; ΔE = -46 ± 2 kJ/mol
→ C=NCOC(=C)CC: barrier 303 ± 3 kJ/mol; ΔE = -54 ± 2 kJ/mol
→ C=CC(C)OCN=C: barrier 311 ± 2 kJ/mol; ΔE = -32 ± 2 kJ/mol
→ C1C[C@@H]2C[C@@H]2OCN1: barrier 364 ± 2 kJ/mol; ΔE = -70 ± 2 kJ/mol

---

# N=C(N)C=C=O.O=C=NC(S)S
→ N=C(N)C(C=O)C(=O)N=C(S)S: barrier 157 ± 4 kJ/mol; ΔE = -81 ± 4 kJ/mol  (addition)
→ N=C(N)CC(=O)C(=O)N=C(S)S: barrier 210 ± 4 kJ/mol; ΔE = -81 ± 4 kJ/mol  (addition)
→ N=C(N)/C=C(/O)O[C]N=C(S)S: barrier 327 ± 4 kJ/mol; ΔE = +161 ± 4 kJ/mol  (addition)

---

# C=CC[C@](F)(NC)[C@H](C)Cl
→ C=C/C=C(/NC)C(C)Cl.F: barrier 165 ± 3 kJ/mol; ΔE = +50 ± 3 kJ/mol  (loss of hydrogen fluoride)
→ C=CC/C(=N\C)C(C)Cl.F: barrier 168 ± 3 kJ/mol; ΔE = +64 ± 3 kJ/mol  (loss of hydrogen fluoride)
→ C=CC/C(=N/C)C(C)Cl.F: barrier 177 ± 3 kJ/mol; ΔE = +76 ± 3 kJ/mol  (loss of hydrogen fluoride)
→ C/N=C(\F)C(C)Cl.C=CC: barrier 247 ± 3 kJ/mol; ΔE = +79 ± 3 kJ/mol  (loss of propene)
→ C=CCC(F)(C=C)NC.Cl: barrier 265 ± 3 kJ/mol; ΔE = +89 ± 3 kJ/mol  (loss of hydrogen chloride)
→ C[C@H]1C[C@@](F)([C@H](C)Cl)N1C: barrier 309 ± 3 kJ/mol; ΔE = +9 ± 3 kJ/mol
→ CN[C@@]1(F)C[C@@H](C)[C@@]1(C)Cl: barrier 388 ± 3 kJ/mol; ΔE = -11 ± 3 kJ/mol
→ C=CC/C(F)=N\C.CCCl: barrier 438 ± 3 kJ/mol; ΔE = +86 ± 3 kJ/mol
→ C=CC/C(F)=N/C.CCCl: barrier 446 ± 3 kJ/mol; ΔE = +75 ± 3 kJ/mol
→ C/N=C(/F)C(C)Cl.C=CC: barrier 448 ± 3 kJ/mol; ΔE = +95 ± 3 kJ/mol  (loss of propene)

---

# N#CCC(=O)C=C1C=CC(=[N+]([O-])[O-])C=C1
→ N#CCC1(C=C=O)C=CC(=[N+]([O-])[O-])C=C1: barrier 261 ± 4 kJ/mol; ΔE = +167 ± 4 kJ/mol  ([1,3] shift of a group)

---

# CC/C(O[SiH3])=C(/C)ONC
→ CCC(NC)(O[SiH3])C(C)=O: barrier 104 ± 9 kJ/mol; ΔE = -221 ± 3 kJ/mol  ([1,3] shift of a group)

---

# C#CSC(C)(CC)C(C)=O
→ C/C=C(\C)C(C)=O.C=C=S: barrier 153 ± 3 kJ/mol; ΔE = +20 ± 3 kJ/mol
→ C=C(CC)C(C)=O.C=C=S: barrier 162 ± 3 kJ/mol; ΔE = +30 ± 3 kJ/mol
→ CCC1(C)S[C]CCC1=O: barrier 229 ± 9 kJ/mol; ΔE = +35 ± 3 kJ/mol

---

# [N-]=[N+]=CC/C=C/CF
→ FC[C@H]1N=N[C@@H]2C[C@H]12: barrier 100 ± 2 kJ/mol; ΔE = -33 ± 2 kJ/mol

---

# CC1(F)CCO1.S=C1CNS1
→ CC(O)(F)CCN1CC(=S)S1: barrier 225 ± 4 kJ/mol; ΔE = -132 ± 3 kJ/mol

---

# C/N=C/N(C)N.O=C(F)CSS
→ C=N[C@H](O[C@@H](F)CSS)N(C)N: barrier 168 ± 4 kJ/mol; ΔE = +42 ± 4 kJ/mol  (addition)

---

# CC#CC(F)(CC)CC(C)C
→ C=C.CC=C=C(F)CC(C)C: barrier 269 ± 3 kJ/mol; ΔE = +129 ± 3 kJ/mol  (loss of ethylene)
→ CC1=CC(F)(CC(C)C)CC1: barrier 340 ± 3 kJ/mol; ΔE = -128 ± 3 kJ/mol
→ C#CC.C/C=C(/F)CC(C)C: barrier 437 ± 3 kJ/mol; ΔE = +104 ± 3 kJ/mol
→ C#CC.CC/C(F)=C/C(C)C: barrier 443 ± 3 kJ/mol; ΔE = +103 ± 3 kJ/mol

---

# COC(Br)C#N.OCO
→ COC(Br)C(=N)OCO: barrier 235 ± 3 kJ/mol; ΔE = -64 ± 3 kJ/mol  (addition)

---

# CCCC#COC(CP)NN
→ CCCC=C=O.N/N=C\CP: barrier 65 ± 3 kJ/mol; ΔE = -76 ± 3 kJ/mol
→ CCCC=C=O.N/N=C/CP: barrier 82 ± 3 kJ/mol; ΔE = -78 ± 3 kJ/mol
→ CCCC#CO.N/N=C/CP: barrier 140 ± 3 kJ/mol; ΔE = +45 ± 3 kJ/mol
→ CCCC#CO/C=N/N.CP: barrier 443 ± 3 kJ/mol; ΔE = +75 ± 3 kJ/mol